Easiest reactions found, calculated (gas phase, no zero-point energy; products apart; ±0.6 kcal/mol)

Reactions of CCC(=N)C#C/C=C\O

| product | barrier (kcal/mol) | reaction energy (kcal/mol) | kind |
|---|---|---|---|
| CCC(=N)C=C=CC=O | 38 | -5 | [1,5] hydrogen shift |
| CCC1=C=C=CC(O)N1 | 57 | 39 | ring closure (ring of 6) |
| CC1C(=N)C1=C=CCO | 90 | 39 |  |
| CC.N#CC#C/C=C\O | 107 | 8 | loss of ethane |

---

Reactions of C=C=C(C)C(N)(F)CC

| product | barrier (kcal/mol) | reaction energy (kcal/mol) | kind |
|---|---|---|---|
| C=C=C(C)C(=N)CC.F | 39 | 11 | loss of hydrogen fluoride |
| CC#CC.CCC(=N)F | 53 | 14 |  |
| C#C/C(C)=C(/F)CC.N | 64 | 21 | loss of ammonia |
| C=C=CC.CCC(=N)F | 80 | 18 |  |
| C[C@@]12C[C@@H]1CC[C@]2(N)F | 83 | -15 |  |

---

Reactions of C/C=C(/C=O)SNC

| product | barrier (kcal/mol) | reaction energy (kcal/mol) | kind |
|---|---|---|---|
| C=N.CCC(=S)C=O | 33 | 12 |  |

---

Reactions of C=C(C)OC1(C)CCS1

| product | barrier (kcal/mol) | reaction energy (kcal/mol) | kind |
|---|---|---|---|
| CC(C)=O.CC1=CCS1 | 42 | 3 | loss of acetone |
| C=C1CCS1.CC(C)=O | 42 | 4 | loss of acetone |
| C=C.C=C(C)OC(C)=S | 72 | 16 | retro-[2+2] cycloaddition |
| C=C(C)O/C(C)=C/CS | 80 | 2 |  |